CC(C)C1=CC1 with 12 partners: lowest calculated barriers found (gas phase, electronic energies; relative to separate molecules; from a machine-learned potential)

barrier and reaction energy in kJ/mol
ozone → CC(C)[C@@]12C[C@@H]1OOO2   -7 ± 2   -320 ± 2
hydroxyborane → CC(C)C1(BO)CC1   22 ± 2   -246 ± 2
formonitrile oxide → CC(C)[C@@]12C[C@@H]1C=NO2   35 ± 3   -300 ± 3
phosphaethene → CPC1CC1=C(C)C   53 ± 2   -198 ± 2
pyrrole → CC(C)[C@@]12C[C@@H]1[C@H]1C=C[C@@H]2N1   77 ± 3   -101 ± 3
boron trifluoride → CC(C)[C@@]1(F)C[C@@H]1B(F)F   88 ± 3   -43 ± 3
pyridine → CC(C)[C@@]12C[C@@H]1[C@H]1C=C[C@@H]2C=N1   90 ± 4   -106 ± 4
acetic acid → CC(=O)OC1(C(C)C)CC1   93 ± 2   -157 ± 2
hydrazine → CC(C)C1([NH2+]N)[CH-]C1   141 ± 3   99 ± 2
phosphine → CC(C)C1(P)CC1   148 ± 2   -207 ± 2
hydrogen sulfide → CC(C)C1(S)CC1   149 ± 3   -192 ± 2
silane → CC(C)[C@@H]1C[C@H]1[SiH3]   167 ± 2   -233 ± 2